Calculated reactions, lowest barriers found (gas phase, no zero-point energy; reactants and products apart; ±2 kJ/mol)

From NOCSC=O

| product | barrier (kJ/mol) | reaction energy (kJ/mol) |
|---|---|---|
| O=CNOCS | 144 | -16 |
| OC1NOCS1 | 156 | 2 |
| NOCOC=S | 174 | 37 |
| O=C1NOCS1.[H][H] | 326 | 43 |

From C=COCBr.FC12O[PH]1=C2Br

| product | barrier (kJ/mol) | reaction energy (kJ/mol) |
|---|---|---|
| CC(OCBr)P12=C(Br)C1(F)O2 | 128 | -134 |

From CC(CCl)OC#CN(C)N

| product | barrier (kJ/mol) | reaction energy (kJ/mol) |
|---|---|---|
| C=CCCl.CN(N)C=C=O | 132 | -35 |
| C/C=C/Cl.CN(N)C=C=O | 142 | -43 |
| C#COC(C)CCl.CN=N | 333 | 39 |